Easiest calculated reactions found for C=CC(=O)Cc1ccncc1, by partner (electronic energies, gas phase; relative to separate molecules; from a machine-learned potential, ±0.04 eV)

| partner | products | barrier (eV) | reaction energy (eV) |
|---|---|---|---|
| hydrogen bromide | O/C(=C\CBr)Cc1ccncc1 | 0.31 | -0.52 |
| phosphine | C1=C(Cc2ccncc2)O[PH3]C1 | 0.90 | -0.19 |
| cyclopentadiene | C=C[C@]1(Cc2ccncc2)O[C@H]2C=C[C@@H]1C2 | 0.99 | -0.27 |
| nitrone | C=CC(=O)CC1=CC=N[C@H]2ON(C)C[C@@H]12 | 1.13 | -0.07 |
| formic acid | O=COCCC(=O)Cc1ccncc1 | 1.28 | -0.64 |